Partners for O=C/C=C/F: lowest computed barriers found (gas phase, no zero-point energy; relative to separate molecules; from a machine-learned potential)

barrier and reaction energy in eV
cyclopentadiene → O=C[C@@H]1[C@@H](F)[C@@H]2C=C[C@H]1C2   0.58 ± 0.03   -1.22 ± 0.03
phenol → O=C[C@@H]1[C@H]2C=C[C@](O)(C=C2)[C@H]1F   1.58 ± 0.04   0.12 ± 0.04
hydrogen fluoride → O/C=C\C(F)F   0.85 ± 0.02   -0.49 ± 0.02
pyridine → [O-]/C=C\C(F)[n+]1ccccc1   0.58 ± 0.03   0.49 ± 0.03
ammonia → NC(F)/C=C\O   0.68 ± 0.02   -0.79 ± 0.02
methyl vinyl ether → CO[C@@H]1C[C@H](F)C=CO1   0.77 ± 0.03   -1.41 ± 0.03
phosphine → FC/C=C\OP   1.82 ± 0.02   -0.70 ± 0.02
hydrogen cyanide → FC1C=COC=N1   1.12 ± 0.02   -0.89 ± 0.02